Lowest calculated barriers found (electronic energies, gas phase; relative to separate molecules; products apart, ions in contact; closed-shell steps only; machine-learned potential, ±3 kJ/mol)

# C1=P23NOC12N3.CC(=O)C(C)=O
1. CC(=O)[C@@]1(C)O[C@H]1[C@@]12NP1NO2; Ea = 28 kJ/mol   energy change -205 kJ/mol


# CNC#CC(O)C#CBr
1. CNC#C/C(O)=C/[C]Br; Ea = 238 kJ/mol   energy change 14 kJ/mol
2. CN[C]/C=C(/O)C#CBr; Ea = 244 kJ/mol   energy change 0 kJ/mol
3. CNC#CC1(O)C=C1Br; Ea = 245 kJ/mol   energy change 19 kJ/mol
4. C#CNC.O=CC#CBr; Ea = 265 kJ/mol   energy change 63 kJ/mol
5. C#CBr.CN=C=C=CO; Ea = 284 kJ/mol   energy change 63 kJ/mol
6. CNC#CC1O/C1=C/Br; Ea = 337 kJ/mol   energy change -15 kJ/mol


# CC/C(=C/N)C(Cl)CC
1. CC/C=C(\C=N)CC.Cl; Ea = 92 kJ/mol   energy change 71 kJ/mol
2. CC[C@@H](Cl)[C@@H]([C]N)CC; Ea = 268 kJ/mol   energy change 149 kJ/mol
3. C=C.CC/C(=C\Cl)CN; Ea = 282 kJ/mol   energy change 138 kJ/mol
4. CC.CC/C(C=N)=C\Cl; Ea = 295 kJ/mol   energy change 81 kJ/mol
5. C=C.CC/C(=C/Cl)CN; Ea = 297 kJ/mol   energy change 139 kJ/mol
6. CC[C@@]1(CN)CC[C@H]1Cl; Ea = 420 kJ/mol   energy change 33 kJ/mol


# O=C1OC(Cl)C12CC2
1. O=CC1(C(=O)Cl)CC1; Ea = 188 kJ/mol   energy change -30 kJ/mol
2. ClC=C1CC1.O=C=O; Ea = 195 kJ/mol   energy change -6 kJ/mol
3. O=CC1(C#[O+])CC1.[Cl-]; Ea = 197 kJ/mol   energy change 193 kJ/mol
4. O=C1OC=C1CCCl; Ea = 299 kJ/mol   energy change 34 kJ/mol


# C#C[C@@]1(Cl)N[C@]1(O)S
1. C#CC(=N)C(O)=S.Cl; Ea = 107 kJ/mol   energy change -80 kJ/mol
2. C=C=C(Cl)NC(O)=S; Ea = 125 kJ/mol   energy change -152 kJ/mol
3. C=C=C(Cl)NC(=O)S; Ea = 127 kJ/mol   energy change -159 kJ/mol
4. C#CC(N)(Cl)C(O)=S; Ea = 139 kJ/mol   energy change -112 kJ/mol
5. C#CC(=N)C(O)(S)Cl; Ea = 142 kJ/mol   energy change -87 kJ/mol
6. C#CC1=NC1(O)S.Cl; Ea = 203 kJ/mol   energy change 72 kJ/mol
7. C#CC1(Cl)NC1=O.S; Ea = 210 kJ/mol   energy change 62 kJ/mol


# CC(C)(C#CF)OC(=O)Cl
1. CC(C)=C=C(F)OC(=O)Cl; Ea = 117 kJ/mol   energy change -55 kJ/mol
2. C=C(C)C#CF.O=C(O)Cl; Ea = 169 kJ/mol   energy change 57 kJ/mol